Lowest calculated barriers found (gas phase, no zero-point energy; reactants and products apart; closed-shell steps only; from a machine-learned potential)

Start: C#CCCNO.N=CC(=S)Cl

| product | barrier (kcal/mol) | reaction energy (kcal/mol) | kind |
|---|---|---|---|
| N=CC(Cl)SC=C=CCNO | 25 ± 1 | -17 ± 1 | addition |
| N=C=C(Cl)S/C=C/CCNO | 38 ± 1 | -21 ± 1 | addition |

Start: NOC1CCC(=O)CC1

| product | barrier (kcal/mol) | reaction energy (kcal/mol) | kind |
|---|---|---|---|
| O=C1CC=CCC1.[NH3+][O-] | 50 ± 1 | 43 ± 1 |  |
| N.O=CC1CCC(=O)C1 | 74 ± 2 | -27 ± 1 | loss of ammonia |
| C=C(O)CCC(=C)ON | 82 ± 2 | 28 ± 1 |  |
| CCC1CCC(=O)NO1 | 83 ± 1 | -6 ± 1 |  |
| C=CC(CCC=O)ON | 89 ± 1 | 28 ± 1 |  |
| CCC(CC=C=O)ON | 92 ± 1 | 25 ± 1 |  |

Start: C=NC(=C)C#CF

| product | barrier (kcal/mol) | reaction energy (kcal/mol) | kind |
|---|---|---|---|
| C#N.C=C=C=CF | 38 ± 1 | -1 ± 1 | loss of hydrogen cyanide |
| FC#CC1=NCC1 | 39 ± 1 | 4 ± 1 | ring closure (ring of 4) |

Start: CCNC(CC)CS

| product | barrier (kcal/mol) | reaction energy (kcal/mol) | kind |
|---|---|---|---|
| CC/C=C/S.CCN | 62 ± 1 | 19 ± 1 |  |
| C=S.CCCNCC | 73 ± 1 | 29 ± 1 |  |
| C=C.CCC(N)CS | 76 ± 1 | 20 ± 1 | loss of ethylene |
| C/C=C/CS.CCN | 76 ± 1 | 18 ± 1 |  |
| C/C=C/NCC.CS | 81 ± 1 | 20 ± 1 | loss of methanethiol |
| C.C=NC(CC)CS | 88 ± 2 | 17 ± 1 | loss of methane |
| CC.CC/N=C/CS | 104 ± 1 | 15 ± 1 | loss of ethane |
| CC.CC/N=C\CS | 108 ± 1 | 20 ± 1 | loss of ethane |

Start: C=C1OCC(O)CC1=S

| product | barrier (kcal/mol) | reaction energy (kcal/mol) | kind |
|---|---|---|---|
| C[C@@]12OC[C@@H](CC1=S)O2 | 61 ± 1 | -11 ± 1 |  |
| C=C1OCC=CC1=S.O | 64 ± 1 | 8 ± 1 | loss of water |
| C=C(O)CC(=S)C(C)=O | 70 ± 1 | -7 ± 1 |  |
| SC1=C2COC(CO2)C1 | 77 ± 1 | 46 ± 1 |  |
| CC1=[O+]CC(O)C=C1[S-] | 80 ± 1 | 18 ± 2 | [1,4] hydrogen shift |
| C#CC(=S)CC(O)CO | 80 ± 1 | 28 ± 1 |  |
| C=C(OCC=O)C(C)=S | 93 ± 1 | 10 ± 1 |  |
| C=C(OC)C(=S)CC=O | 94 ± 1 | 10 ± 1 |  |

Start: C/C(Br)=C\CO.OCP1CC1

| product | barrier (kcal/mol) | reaction energy (kcal/mol) | kind |
|---|---|---|---|
| C[C@@H](Br)[C@@H](CO)OCP1CC1 | 51 ± 1 | -19 ± 1 | addition |
| C/C(Br)=C\COCCPCO | 55 ± 1 | -13 ± 1 |  |